Calculated barriers (gas phase, no zero-point energy; relative to separate molecules; closed-shell steps only)

CC(=[CH2:1])[S:2][NH:3]/C=[N:4]/C>>CC([CH2:1][N:4](C)C=[NH:3])=[S:2]
broken S2-N3; formed C1-N4
Ea = 30.8 ± 0.6 kcal/mol

C=C(C)S[NH:1]/C=[N:2]/C>>C=C(C)S/[N:1]=C/[NH:2]C
broken N1-H3; formed N2-H3
Ea = 44.2 ± 0.6 kcal/mol

C/[N:4]=[CH:3]/NSC(=[CH2:1])[CH3:2]>>C[NH:4][CH:3]1NSC(=[CH2:2])[CH2:1]1
broken C2-H5; formed C1-C3, N4-H5
Ea = 49.9 ± 0.6 kcal/mol

C/N=[CH:4]/[NH:3][S:2]C(C)=[CH2:1]>>CC([CH3:1])=[S:2].CN=[C:4]=[NH:3]
broken S2-N3, C4-H5; formed C1-H5
Ea = 57.5 ± 0.6 kcal/mol

C[C:2](S[NH:3]/C=[N:4]/C)=[CH2:1]>>C[C:2]1([CH3:1])S[N:3]=C[N:4]1C
broken N3-H5; formed C1-H5, C2-N4
Ea = 65.6 ± 0.6 kcal/mol

---

O=[C:1]1[C@@H]2C[C@@H]2[S:2]1.[O-][C:3]12N(Cl)[S+:5]1[O:4]2>>O=[C:1]1[C@@H]2C[C@@H]2[S:2][C:3](=O)N(Cl)[S:5][O:4]1
broken C1-S2, C3-O4, C3-S5; formed C1-O4, S2-C3
Ea = 30.8 ± 0.9 kcal/mol

---

CO[C:3](C)([CH2:2]/C(F)=[CH:1]/C)[CH3:4]>>CO[C:3](C)=[CH2:4].C[CH2:1]C(F)=[CH2:2]
broken C2-C3, C4-H5; formed C1-H5
Ea = 61.1 ± 0.7 kcal/mol

C/C=C(\F)C[C:1](C)([CH3:2])[O:3]C>>C/C=C(\F)C[C:1](C)=[CH2:2].C[OH:3]
broken C1-O3, C2-H4; formed O3-H4
Ea = 65.8 ± 0.7 kcal/mol

C/C=C(\F)C[C:1](C)(C)[O:2][CH3:3]>>C/C=C(\F)C[CH:1](C)C.[O:2]=[CH2:3]
broken C1-O2, C3-H4; formed C1-H4
Ea = 87.7 ± 2.1 kcal/mol

C/[CH:1]=C(\F)[CH2:2][C:3](C)(C)[O:4][CH3:5]>>C[C:3](C)=[O:4].C[CH:1](C(F)=[CH2:2])[CH3:5]
broken C2-C3, O4-C5; formed C1-C5
Ea = 89.8 ± 0.7 kcal/mol

COC(C)(C/[C:2](F)=[CH:1]/C)[CH3:3]>>CO[C@@]1(C)C[C@:2](F)([CH2:1]C)[CH2:3]1
broken C3-H4; formed C1-H4, C2-C3
Ea = 104.6 ± 0.7 kcal/mol

---

CCC(OC)[N:1](CCl)[CH2:2][CH3:3]>>CCC(OC)[NH:1]CCl.[CH2:2]=[CH2:3]
broken N1-C2, C3-H4; formed N1-H4
Ea = 81.6 ± 0.7 kcal/mol

---

CC[C@@H:1]([Cl:2])[C@H:3](CN)SC>>CC/[CH:1]=[C:3](/CN)SC.[ClH:2]
broken C1-Cl2, C3-H4; formed Cl2-H4
Ea = 52.4 ± 0.6 kcal/mol

CS[C@@H](CN)[C@@H:2]([CH2:1]C)[Cl:3]>>CSC(CN)/[CH:2]=[CH:1]/C.[ClH:3]
broken C1-H4, C2-Cl3; formed Cl3-H4
Ea = 54.2 ± 0.6 kcal/mol

CC[C@@H:1]([Cl:2])[C@@H:3](SC)[CH2:4]N>>CC[C@@H:1]([C@H:3](SC)[Cl:2])[CH2:4]N
broken C1-Cl2, C3-C4; formed C1-C4, Cl2-C3
Ea = 65.9 ± 0.6 kcal/mol

---

CO[CH:1]1C(=C/N)/C(=C(/C)O)[NH:2]1>>CO/[CH:1]=C(C=[NH2+])/C(=C(/C)O)[NH-:2]
broken C1-N2
Ea = 37.7 ± 2.2 kcal/mol

COC1NC(=C(\C)[OH:1])/[C:2]1=C\[NH2:3]>>CO[C@@H]1N/C(=C(\C)[OH:1])[C@@H:2]1C=[NH:3]
broken O1-H4, N3-H5; formed O1-H5, C2-H4
Ea = 48.3 ± 0.8 kcal/mol

C/C(O)=C1/C(=C\N)[CH:2]([O:1]C)[NH:3]1>>C/C(O)=C1/C(=C\N)[CH:2]=[N:3]1.C[OH:1]
broken O1-C2, N3-H4; formed O1-H4
Ea = 56.3 ± 0.8 kcal/mol

---

CC(C)(NBr)[NH2:1].OCN1C[C:2]1=S>>CC(C)(NBr)[NH2+:1][C:2]1([S-])CN1CO
formed N1-C2
Ea = 39.7 ± 0.8 kcal/mol

---

F[C@@:4]1(Br)C(=[O:1])[C@@:2]1(Cl)[OH:3]>>F/[C:4](Br)=C(\[OH:1])[C:2](Cl)=[O:3]
broken C2-C4, O3-H5; formed O1-H5
Ea = 10.3 ± 0.6 kcal/mol

O=[C:1]1[C@:2](O)(Cl)[C@:3]1(F)[Br:4]>>O=[C:1](/[C:3](F)=[C:2](/O)Cl)[Br:4]
broken C1-C2, C3-Br4; formed C1-Br4
Ea = 22.0 ± 0.6 kcal/mol

---

Br[CH:1]1C=C[S:2]1>>Br/[CH:1]=C/C=[S:2]
broken C1-S2
Ea = 22.2 ± 0.4 kcal/mol

S1[CH:2]([Br:1])[CH:3]=[CH:4]1>>S1[C@H:2]2[C@H:3]([Br:1])[C@@H:4]12
broken Br1-C2; formed Br1-C3, C2-C4
Ea = 64.4 ± 0.4 kcal/mol

---

Br[CH:2](C#[N:1])[SiH3:3]>>Br[CH:2]=C=[N:1][SiH3:3]
broken C2-Si3; formed N1-Si3
Ea = 54.3 ± 0.4 kcal/mol

N#C[CH:1]([SiH3:2])[Br:3]>>N#C[CH2:1][SiH2:2][Br:3]
broken C1-Br3, Si2-H4; formed C1-H4, Si2-Br3
Ea = 55.1 ± 0.3 kcal/mol

[SiH3][CH:2](C#[N:1])[Br:3]>>[SiH3][CH:2]=C=[N:1][Br:3]
broken C2-Br3; formed N1-Br3
Ea = 56.1 ± 2.0 kcal/mol

---

C/C(N=[CH2:1])=C1/[CH2:2][NH:3]1>>CC1=N[CH2:1][CH2:2]C1=[NH:3]
broken C2-N3; formed C1-C2
Ea = 32.8 ± 0.5 kcal/mol

---

CN(C)[CH2:4]N=[CH2:3].C[C:1](C)=[N:2]C=S>>CN(C)/[CH:4]=N\[CH2:3][C:1](C)(C)[NH:2]C=S
broken C4-H5; formed C1-C3, N2-H5
Ea = 33.4 ± 0.8 kcal/mol